Computed reactions and barriers (gas phase, no zero-point energy; reactants and products apart; closed-shell steps only)

reactant: [SiH3][c:1]1cccnc1[CH2:2][O:3][CH3:4]
product: [O:3]=[CH2:4].[SiH3][CH:1]1C=CC=NC1=[CH2:2]
bonds: broken C2–O3, C4–H5; formed C1–H5
barrier: 289 ± 3 kJ/mol
reaction energy: 168 ± 3 kJ/mol

reactant: c1cnc(C[O:1][CH3:2])c([SiH3:3])c1
product: [CH4:2].c1cnc2c(c1)[SiH2:3][O:1]C2
bonds: broken O1–C2, Si3–H4; formed O1–Si3, C2–H4
barrier: 295 ± 3 kJ/mol
reaction energy: -150 ± 3 kJ/mol

reactant: CO[CH2:3][c:2]1c([SiH3])ccc[n:1]1
product: CO[C@H:3]1[N:1]2C=CC=C([SiH3])[C@@H:2]21
bonds: broken C3–H4; formed N1–C3, C2–H4
barrier: 347 ± 9 kJ/mol
reaction energy: 183 ± 3 kJ/mol

reactant: [SiH3]c1cccnc1[CH2:1][O:2][CH3:3]
product: [CH4:3].[SiH3]c1cccnc1[CH:1]=[O:2]
bonds: broken C1–H4, O2–C3; formed C3–H4
barrier: 386 ± 9 kJ/mol
reaction energy: -14 ± 3 kJ/mol

reactant: C1=C([C:1]#[CH:2])CC1.F[B:3](F)[F:4]
product: F[B:3](F)/[C:1](C1=CCC1)=[CH:2]\[F:4]
bonds: broken B3–F4; formed C1–B3, C2–F4
barrier: 164 ± 3 kJ/mol
reaction energy: 11 ± 3 kJ/mol

reactant: C(C1=[CH:1]CC1)#[CH:2].F[B:3](F)[F:4]
product: F[B:3](F)[CH:2]=C=C1CC[CH:1]1[F:4]
bonds: broken B3–F4; formed C1–F4, C2–B3
barrier: 188 ± 3 kJ/mol
reaction energy: 48 ± 3 kJ/mol

reactant: C(C1=[CH:1]CC1)#[CH:2].F[B:3](F)[F:4]
product: F[B:3](F)[CH:1]1CCC1=C=[CH:2][F:4]
bonds: broken B3–F4; formed C1–B3, C2–F4
barrier: 231 ± 3 kJ/mol
reaction energy: 90 ± 3 kJ/mol

reactant: CC1=CCC2=C(O1)[NH:2][NH:1]2
product: CC1=CCC(=[NH:1])C(=[NH:2])O1
bonds: broken N1–N2
barrier: 89 ± 3 kJ/mol
reaction energy: -230 ± 3 kJ/mol

reactant: CC1=CC[C:1]2=C(N[NH:2]2)O1
product: CC1=CC[CH:1]2C(=[NH+][N-:2]2)O1
bonds: broken N2–H3; formed C1–H3
barrier: 192 ± 3 kJ/mol
reaction energy: 65 ± 3 kJ/mol

reactant: CC1=CCC2=[C:2](O1)[NH:1]N2
product: CC1=CCC2=[NH+][N-:1][CH:2]2O1
bonds: broken N1–H3; formed C2–H3
barrier: 197 ± 3 kJ/mol
reaction energy: 73 ± 3 kJ/mol

reactant: C[C:1]1=[CH:2]CC2=[C:4](N[NH:3]2)O1
product: C[C@:1]12O[C@:4]13N[N:3]=C3C[CH2:2]2
bonds: broken N3–H5; formed C1–C4, C2–H5
barrier: 310 ± 3 kJ/mol
reaction energy: 48 ± 3 kJ/mol

reactant: C/[C:1]([C@@]1([SH:3])CNS[C@H]1F)=[CH:2]/O
product: C[C@@:1]1([CH2:2]O)[C@]2(CNS[C@H]2F)[S:3]1
bonds: broken S3–H4; formed C1–S3, C2–H4
barrier: 249 ± 3 kJ/mol
reaction energy: -16 ± 3 kJ/mol

reactant: C/C(=C/O)[C@:1]1([SH:2])[C@H](F)SN[CH2:3]1
product: C/C(=C/O)[C:1](C(F)SN[CH3:3])=[S:2]
bonds: broken C1–C3, S2–H4; formed C3–H4
barrier: 298 ± 3 kJ/mol
reaction energy: 60 ± 3 kJ/mol

reactant: C/[C:1]([C@@]1(S)C[NH:3]S[C@H]1F)=[CH:2]/O
product: C[C@:1]1([CH2:2]O)[C@@]2(S)C[N:3]1S[C@H]2F
bonds: broken N3–H4; formed C1–N3, C2–H4
barrier: 383 ± 3 kJ/mol
reaction energy: 79 ± 3 kJ/mol

reactant: C[NH:1]/C=C(/N)[CH:2]1C(=[O:4])[NH:3]1
product: C/[N:1]=C/C(N)=[CH:2]\C(=[NH:3])[OH:4]
bonds: broken N1–H5, C2–N3; formed O4–H5
barrier: 29 ± 3 kJ/mol
reaction energy: -150 ± 3 kJ/mol

reactant: C[NH:1]/C=C(/N)[CH:2]1C(=O)[NH:3]1
product: C/[N:1]=C/C(N)=[CH:2]\C(=O)[NH2:3]
bonds: broken N1–H4, C2–N3; formed N3–H4
barrier: 43 ± 3 kJ/mol
reaction energy: -203 ± 3 kJ/mol

reactant: C[NH:1]/C=C(/N)C1N[C:2]1=[O:3]
product: C[N:1]1C=C(N)[C@@H]2N[C@@:2]21[OH:3]
bonds: broken N1–H4; formed N1–C2, O3–H4
barrier: 138 ± 3 kJ/mol
reaction energy: -41 ± 3 kJ/mol

reactant: C(CC[OH:3])=[C:2]=[NH:1]
product: C1=[C:2]([NH2:1])[O:3]CC1
bonds: broken O3–H4; formed N1–H4, C2–O3
barrier: 196 ± 2 kJ/mol
reaction energy: -84 ± 2 kJ/mol

reactant: N=[C:1]=C[CH2:2][CH2:3][OH:4]
product: N=[CH:1]C=[CH2:2].[CH2:3]=[O:4]
bonds: broken C2–C3, O4–H5; formed C1–H5
barrier: 214 ± 2 kJ/mol
reaction energy: 49 ± 2 kJ/mol

reactant: OCC[CH:2]=C=[NH:1]
product: OCC[CH2:2]C#[N:1]
bonds: broken N1–H3; formed C2–H3
barrier: 216 ± 2 kJ/mol
reaction energy: -116 ± 2 kJ/mol

reactant: N=[C:1]=[CH:2]CC[OH:3]
product: N=[C:1]1[CH2:2]CC[O:3]1
bonds: broken O3–H4; formed C1–O3, C2–H4
barrier: 235 ± 2 kJ/mol
reaction energy: -129 ± 2 kJ/mol

reactant: OC[CH2:2]C=C=[NH:1]
product: OC/[CH:2]=C/C#[N:1].[H:3][H:4]
bonds: broken N1–H3, C2–H4; formed H3–H4
barrier: 285 ± 2 kJ/mol
reaction energy: 39 ± 2 kJ/mol

reactant: C[C:2](=O)[O:1]c1ncccc1[CH:3](C)C
product: C[C:3](C)=C1C=CC=NC1=[O:1].C[CH:2]=O
bonds: broken O1–C2, C3–H4; formed C2–H4
barrier: 282 ± 4 kJ/mol
reaction energy: 196 ± 4 kJ/mol

reactant: c1cncc([P:1]([CH3:2])[CH3:3])c1
product: [CH4:2].c1cncc([P:1]=[CH2:3])c1
bonds: broken P1–C2, C3–H4; formed C2–H4
barrier: 328 ± 9 kJ/mol
reaction energy: 111 ± 3 kJ/mol

reactant: CP([c:2]1cc[cH:1]nc1)[CH3:3]
product: CP1[C:2]2(C=C[CH2:1]N=C2)[CH2:3]1
bonds: broken C3–H4; formed C1–H4, C2–C3
barrier: 347 ± 3 kJ/mol
reaction energy: 136 ± 3 kJ/mol